Calculated reactions, lowest barriers found (electronic energies, gas phase; products apart; closed-shell steps only; machine-learned potential, ±0.6 kcal/mol)

Reactant: C#CC(C)(CC)CF
Product: C=C.C=C=C(C)CF
Barrier: 59.5 kcal/mol
Reaction energy: 25.9 kcal/mol

Reactant: C#CC(C)(CC)CF
Product: C#CCC(C)(F)CC
Barrier: 83.7 kcal/mol
Reaction energy: -6.1 kcal/mol

Reactant: C#CC(C)(CC)CF
Product: CCC1=CC1(C)CF
Barrier: 96.6 kcal/mol
Reaction energy: 15.2 kcal/mol

Reactant: C#CC(C)(CC)CF
Product: C=C1CC1(CC)CF
Barrier: 103.5 kcal/mol
Reaction energy: 4.6 kcal/mol